Easiest reactions found, calculated (gas phase, electronic energies; closed-shell steps only)

reaction, barrier, reaction energy (kcal/mol)
CCC[C@]1(C)O[C@H]1CN>>CCCC(C)C(=O)CN  61 ± 2  -23 ± 1
CCC[C@]1(C)O[C@H]1CN>>CCC/C(C)=[O+]\[CH-]CN  61 ± 2  48 ± 1
CCC[C@]1(C)O[C@H]1CN>>C=C(CCC)C(O)CN  62 ± 1  -8 ± 1
CCC[C@]1(C)O[C@H]1CN>>CC/C=C(/C)C(O)CN  65 ± 1  -10 ± 1
CCC[C@]1(C)O[C@H]1CN>>CCCC(C)(O)/C=C/N  65 ± 1  -13 ± 1